Computed reactions, easiest found (electronic energies, gas phase; from a machine-learned potential)

{
 "reactant": "C=CC(S)=C=C(C)N",
 "reactions_ev": [
  {
   "product": "C=CC([S-])=C=C(C)[NH3+]",
   "barrier": 1.35,
   "reaction_energy": 1.28,
   "error": 0.03,
   "type": "[1,5] hydrogen shift"
  },
  {
   "product": "C/C(N)=C1/CC=C1S",
   "barrier": 1.56,
   "reaction_energy": -0.28,
   "error": 0.02,
   "type": "ring closure (ring of 4)"
  },
  {
   "product": "C=CC(=S)/C=C(/C)N",
   "barrier": 1.57,
   "reaction_energy": -1.31,
   "error": 0.02,
   "type": "[1,3] hydrogen shift"
  },
  {
   "product": "C/C=C1\\S\\C1=C(\\C)N",
   "barrier": 1.99,
   "reaction_energy": -0.17,
   "error": 0.03
  },
  {
   "product": "C/C=C(/S)C1=C(N)C1",
   "barrier": 2.55,
   "reaction_energy": 0.63,
   "error": 0.03
  },
  {
   "product": "C/C(N)=C1/CCC1=S",
   "barrier": 2.56,
   "reaction_energy": -0.94,
   "error": 0.09
  },
  {
   "product": "CC(N)=C=C1SC1C",
   "barrier": 2.63,
   "reaction_energy": 0.18,
   "error": 0.02
  }
 ]
}